Loss of ketene: 4 computed examples (electronic energies, gas phase; products apart; closed-shell steps only; ±3 kJ/mol)

barrier, reaction energy in kJ/mol
- C#COC(C)C#N → C=C=O.C=CC#N: 130, -87
- C=CC(=C=C(N)CF)C(C)=O → C=C=O.C=CC#CC(N)CF: 315, 145
- CC(CN)(CN=O)OCC=O → C=C=O.CC(O)(CN)CN=O: 358, 36
- C=C(O)CC(O)/C=N/CC → C=C=O.CC/N=C/C(C)O: 393, 78